Loss of ethane, calculated (electronic energies, gas phase; products apart; closed-shell steps only; from a machine-learned potential)

barrier, reaction energy in kcal/mol
CCOC=S>>CC.O=C=S  71 ± 2  -22 ± 1
C=C(CC)/N=C(\N)CCC>>C=C=NC(=N)CCC.CC  91 ± 1  +35 ± 1
CC[C@@H](C)C[Si@@H](C)Cl>>C/C=C/[SiH](C)Cl.CC  106 ± 1  +21 ± 1
CCOC(C)(O)CC>>CC.CCOC(C)=O  81 ± 1  -3 ± 1
CCC(O)C(=O)CF>>CC.O=CC(=O)CF  96 ± 1  +22 ± 1
C=CC(O)(CC)CN>>C=CC(=O)CN.CC  88 ± 1  +12 ± 1
CC/C(=C\Br)C(O)CC>>CC.CC/C(C=O)=C\Br  88 ± 1  +11 ± 1
CCC(=O)C(O)CCO>>CC.O=C1OCCC1O  76 ± 1  0 ± 1
CCC(O)C(=O)CCF>>CC.O=CC(=O)CCF  95 ± 1  +21 ± 1
C=CC(O)(CC)NC>>C=CC(=O)NC.CC  74 ± 1  -7 ± 1
CCC(O)C(C)=O>>CC.CC(=O)C=O  95 ± 1  +20 ± 1
CCC(C)(N)CCCNC>>CC.CNCCCC(C)=N  99 ± 1  +15 ± 1